Calculated relative energies of isomers, kJ/mol (gas phase, no zero-point energy; best shapes found; ±3 kJ/mol)

CC(=O)BN/C=C(\C#N)OP  0
C=C1BN[C@@H]1[C@@](O)(C#N)OP  61
C[C@@]12BN[C@@H]1[C@@](C#N)(OP)O2  99
CC12C=[NH+][BH-]=NC1=C(OP)O2  145
C[C@@]12BN[C@@H]1[C@]1([C]NPO1)O2  174

---

CC(C)CC(C)Br  0
CCC(Br)C(C)C  2
CC[C@@H](C)[C@@H](C)Br  3